Calculated reaction path (gas phase, no zero-point energy; machine-learned potential, ±0.5 kcal/mol)

CC(=O)OC(C)F → CC(=O)F.CC=O (loss of acetaldehyde)

14
reactant, positions in Å
C 0.543 -1.964 1.024
C 0.411 -0.471 1.037
F -0.362 -0.085 2.105
O -0.259 -0.076 -0.136
C -0.083 1.222 -0.514
C -0.931 1.562 -1.700
O 0.656 1.981 0.047
H -0.440 -2.419 0.949
H 1.149 -2.271 0.175
H 1.024 -2.292 1.943
H 1.354 0.062 1.117
H -1.398 0.682 -2.126
H -0.316 2.067 -2.439
H -1.701 2.259 -1.374

14
transition state, 51.7 kcal/mol above the reactant
C 0.612 -2.022 0.719
C 0.868 -0.616 0.322
F -0.455 0.424 1.175
O 0.571 -0.205 -0.829
C 0.007 1.451 -0.286
C -1.301 1.525 -0.966
O 0.860 2.183 -0.005
H -0.268 -2.402 0.211
H 1.480 -2.616 0.427
H 0.495 -2.089 1.797
H 1.594 -0.056 0.915
H -1.768 0.551 -0.997
H -1.134 1.907 -1.971
H -1.914 2.222 -0.401

14
product, 11.0 kcal/mol relative to the reactant
C 1.088 -2.585 0.490
C 0.638 -1.171 0.302
F -1.233 1.610 1.315
O -0.321 -0.849 -0.363
C -0.448 1.907 0.254
C -1.267 2.098 -0.972
O 0.723 2.002 0.400
H 0.440 -3.270 -0.045
H 2.116 -2.685 0.139
H 1.092 -2.821 1.554
H 1.234 -0.395 0.812
H -1.811 1.178 -1.167
H -0.620 2.338 -1.808
H -1.985 2.898 -0.803

Changing bonds at start, saddle and product (Å; atoms numbered as listed): C2–F3 1.37, 1.89, 3.50; O4–C5 1.36, 1.83, 2.83; F3–C5 2.94, 1.84, 1.35